Computed reactant, transition state and product (electronic energies, gas phase; from a machine-learned potential, ±0.06 eV)

N=C(C=S)[C@@H]1C[C@@H]1Br → NC(=C=S)[C@@H]1C[C@@H]1Br ([1,3] hydrogen shift)

Start (Å)
N 0.599 0.083 1.811
C 0.065 0.657 0.797
C -0.060 2.126 0.927
S -0.682 3.141 -0.166
C -0.405 0.018 -0.456
C -0.690 -1.462 -0.526
C 0.478 -0.910 -1.258
Br 2.243 -1.339 -0.684
H 0.675 -0.925 1.675
H 0.325 2.489 1.876
H -1.020 0.665 -1.065
H -0.479 -2.046 0.360
H -1.547 -1.785 -1.097
H 0.443 -0.818 -2.331

Saddle point (Å), 2.64 eV above the start
N 0.833 0.430 1.609
C 0.092 0.793 0.616
C -0.421 2.126 1.088
S -1.412 3.014 0.156
C -0.239 0.120 -0.629
C -0.812 -1.294 -0.584
C 0.493 -1.048 -1.238
Br 2.100 -1.761 -0.493
H 1.385 -0.421 1.626
H 0.551 1.473 2.181
H -0.705 0.801 -1.333
H -0.800 -1.776 0.382
H -1.670 -1.503 -1.205
H 0.550 -1.062 -2.314

Product (Å), 0.43 eV from the start
N 0.331 0.296 1.702
C -0.061 0.895 0.472
C -0.170 2.205 0.343
S -0.382 3.749 0.223
C -0.458 0.026 -0.666
C -0.757 -1.435 -0.426
C 0.436 -1.044 -1.233
Br 2.204 -1.321 -0.562
H 1.249 -0.126 1.629
H 0.345 0.976 2.449
H -1.049 0.540 -1.412
H -0.576 -1.777 0.581
H -1.587 -1.894 -0.941
H 0.421 -1.196 -2.300

Bond lengths, start to saddle to product (Å; atoms in order): C3–H10 1.09, 1.60, 2.49; N1–H10 2.42, 1.22, 1.01